Isomers by computed energy, kcal/mol (gas phase, electronic energies; best shapes found; ±0.6 kcal/mol)

CN1N=CC=CC1(C)Cl  0.0
C/N=C(\Cl)C/C=C\C=N  3.6
CC1C=CCC(Cl)=NN1  10.6
CN1N=CC=CCC1Cl  11.6
CN1NCC=CC=C1Cl  21.6
CN1NC=C[C@@H]2C[C@@]21Cl  32.6

CC1NC(=O)C=C(S)O1  0.0
C/C=N/C(=O)CC(=O)S  6.1
C/C=N/C(=O)CC(O)=S  8.8
C/C=N/C(O)=C\C(=O)S  14.0
C=C(S)OC(C)N=C=O  18.7